Calculated start, saddle point and product (gas phase, electronic energies; ±0.6 kcal/mol)

C=CSC(C)(N)CC → CC=S.CCC(C)=N

21
reactant, positions in Å
C -1.35 2.77 1.64
C -0.84 2.37 0.48
S 0.73 1.57 0.36
C 0.19 -0.17 -0.07
C -0.59 -0.16 -1.38
N -0.62 -0.77 0.95
C 1.52 -0.92 -0.18
C 1.37 -2.38 -0.62
H -0.83 2.58 2.57
H -2.29 3.31 1.68
H -1.36 2.58 -0.45
H -0.87 -1.18 -1.64
H 0.02 0.26 -2.18
H -1.50 0.42 -1.29
H -1.49 -0.26 1.06
H -0.14 -0.73 1.84
H 2.16 -0.38 -0.89
H 2.01 -0.87 0.79
H 1.01 -2.45 -1.64
H 2.34 -2.88 -0.57
H 0.67 -2.90 0.03

21
transition state, 33 kcal/mol above the reactant
C -1.28 2.21 1.40
C -0.55 2.57 0.26
S 1.06 2.21 0.02
C 0.02 -0.41 -0.09
C -0.66 -0.20 -1.40
N -0.71 -0.32 0.99
C 1.39 -1.04 -0.07
C 1.30 -2.54 -0.37
H -0.74 2.14 2.34
H -2.31 2.54 1.48
H -1.12 2.96 -0.58
H -1.07 -1.15 -1.74
H 0.03 0.18 -2.15
H -1.49 0.50 -1.29
H -1.26 0.81 1.12
H -0.17 -0.52 1.83
H 2.01 -0.55 -0.82
H 1.84 -0.87 0.90
H 0.87 -2.72 -1.35
H 2.29 -2.98 -0.35
H 0.68 -3.05 0.37

21
product, 10 kcal/mol relative to the reactant
C -0.87 2.75 1.53
C -0.18 2.59 0.22
S 1.42 2.50 0.00
C -0.31 -0.80 -0.03
C -0.93 -0.54 -1.37
N -1.01 -0.61 1.02
C 1.13 -1.26 -0.02
C 1.31 -2.66 -0.61
H -0.17 2.86 2.34
H -1.53 3.62 1.49
H -0.83 2.51 -0.64
H -0.94 -1.45 -1.97
H -0.34 0.20 -1.91
H -1.94 -0.18 -1.24
H -1.50 1.87 1.69
H -0.45 -0.82 1.85
H 1.72 -0.54 -0.60
H 1.50 -1.24 1.00
H 1.00 -2.69 -1.65
H 2.35 -2.96 -0.56
H 0.72 -3.39 -0.06

Changing bonds at start, saddle and product (Å; atoms numbered as listed): S3–C4 1.87, 2.82, 3.73; N6–H15 1.01, 1.27, 2.62; C1–H15 3.09, 1.43, 1.09